Loss of methanol, calculated barrier (gas phase, no zero-point energy; closed-shell steps only; from a machine-learned potential, ±0.5 kcal/mol)

(barrier; kcal/mol)
COC(C)(O)S>>CC(O)=S.CO  33
CC#CCC(O)(O)OC>>CC#CCC(=O)O.CO  42
C#CC(O)(CCC(=O)O)OC>>C#CC(=O)CCC(=O)O.CO  43
C#CCC(O)(CO)OC>>C#CCC(=O)CO.CO  47
COC(C)(O)OC(C)=O>>CC(=O)OC(C)=O.CO  47
COC(O)(CN)COC(F)(F)F>>CO.NCC(=O)COC(F)(F)F  48
COC(C)(O)Cc1ccc(C)cc1>>CC(=O)Cc1ccc(C)cc1.CO  48
COC(O)(CC(=O)O)SC>>CO.CS/C(O)=C/C(=O)O  55
COC(O)(Cc1ccncc1)C1CCC1>>CO.O/C(=C\c1ccncc1)C1CCC1  67
C=C(C)C(O)(CCl)OC>>C=C(C)/C(O)=C\Cl.CO  73